Loss of hydrogen bromide: 12 computed examples (gas phase, no zero-point energy; products apart; closed-shell steps only; from a machine-learned potential)

barrier, reaction energy in kJ/mol
N=CCC(Br)C/C(F)=C(\N)F → Br.N=CC[C@H]1C[C@]1(F)C(=N)F: 193 ± 3, 77 ± 3
C[C@H]1COC[C@]1(Br)[C@@H](N)O → Br.C[C@H]1COC=C1[C@@H](N)O: 173 ± 3, 79 ± 3
C=C(Br)C=C(C)C → Br.C=C=CC(=C)C: 195 ± 2, 125 ± 2
CC(C)CC(O)Br → Br.CC(C)/C=C/O: 168 ± 2, 91 ± 2
CC=C=C(Br)C(C)N → Br.CC=C=C=C(C)N: 235 ± 9, 89 ± 3
C=C(Br)/N=C(\C)C(=C)C → Br.C#C/N=C(\C)C(=C)C: 190 ± 3, 138 ± 3
CC=C=C(Br)C(C)N → Br.C=CC#CC(C)N: 194 ± 2, 85 ± 2
CC(C)CC(O)Br → Br.CC(C)CC=O: 117 ± 2, 53 ± 2
C[C@H](Br)[C@H]1NS1 → Br.C=CC1NS1: 244 ± 2, 104 ± 2
CC1(Br)CCN(Cl)O1 → Br.C=C1CCN(Cl)O1: 143 ± 2, 89 ± 2
CCN/C(C)=N/C(Br)=N/O → Br.C=C(N=C=NO)NCC: 179 ± 3, 174 ± 3
CC/C(Br)=C(\O)C#CC=N → Br.CCc1ncc#cc1O: 392 ± 9, 76 ± 3